Lowest calculated barriers found (electronic energies, gas phase; products apart; closed-shell steps only; from a machine-learned potential)

From CC(CN)C(=O)CSCO
* C[C@@H](CN)[C@@]1(O)CSCO1, Ea = 182 ± 3 kJ/mol; reaction energy -5 ± 3 kJ/mol
* C/C=C(\O)CSCO.C=N, Ea = 223 ± 3 kJ/mol; reaction energy 147 ± 3 kJ/mol
* C[C@@H]1CN[C@@]1(O)CSCO, Ea = 247 ± 3 kJ/mol; reaction energy 79 ± 3 kJ/mol
* C=O.CC(CN)C(=O)CS, Ea = 253 ± 3 kJ/mol; reaction energy 108 ± 3 kJ/mol  (loss of formaldehyde)
* C=C(C)C(=O)CSCO.N, Ea = 258 ± 3 kJ/mol; reaction energy 71 ± 3 kJ/mol  (loss of ammonia)
* CSCOC(=O)C(C)CN, Ea = 335 ± 3 kJ/mol; reaction energy -21 ± 3 kJ/mol
* C/C(CN)=C(\O)CSCO, Ea = 357 ± 3 kJ/mol; reaction energy 66 ± 3 kJ/mol  ([1,3] hydrogen shift)
* C=CCN.O=CCSCO, Ea = 380 ± 3 kJ/mol; reaction energy 151 ± 3 kJ/mol
* C=N.CCC(=O)CSCO, Ea = 435 ± 3 kJ/mol; reaction energy 106 ± 3 kJ/mol

From CC1=C(C)[C@H](N)[C@@H]1S
* CC(=C/[NH3+])/C(C)=C/[S-], Ea = 184 ± 3 kJ/mol; reaction energy 124 ± 2 kJ/mol
* C[C@H]1[C@H](N)[C@@H]2S[C@]12C, Ea = 226 ± 3 kJ/mol; reaction energy -4 ± 2 kJ/mol
* C/C(=C\N)C(C)C=S, Ea = 228 ± 9 kJ/mol; reaction energy -13 ± 2 kJ/mol
* C/C(C=S)=C(\C)CN, Ea = 236 ± 2 kJ/mol; reaction energy -11 ± 2 kJ/mol
* CC(=C/[SH2+])/C(C)=C/[NH-], Ea = 257 ± 2 kJ/mol; reaction energy 214 ± 2 kJ/mol
* C/C(C=N)=C(\C)CS, Ea = 360 ± 2 kJ/mol; reaction energy -28 ± 2 kJ/mol

From N=C=C=CNN
* N=C=C/C=N/N, Ea = 180 ± 2 kJ/mol; reaction energy -72 ± 2 kJ/mol  ([1,3] hydrogen shift)
* NC#C/C=N/N, Ea = 198 ± 2 kJ/mol; reaction energy -12 ± 2 kJ/mol  ([1,5] hydrogen shift)
* N=[NH+]C=C=C[NH-], Ea = 205 ± 2 kJ/mol; reaction energy 164 ± 9 kJ/mol  ([1,5] hydrogen shift)
* NC1=C=CNN1, Ea = 259 ± 2 kJ/mol; reaction energy -12 ± 2 kJ/mol
* N=C=C=[C-]N[NH3+], Ea = 286 ± 2 kJ/mol; reaction energy 284 ± 2 kJ/mol  ([1,3] hydrogen shift)
* N#C/C=C/NN, Ea = 309 ± 2 kJ/mol; reaction energy -152 ± 2 kJ/mol